Substituent effects on [R]C1CN1 with chloride, computed (gas phase, no zero-point energy; relative to the pair in contact; lowest routes found; machine-learned potential, ±0.6 kcal/mol)

R = 2-thienyl: [Cl-].c1csc(C2CN2)c1 → ClCN[CH-]c1cccs1

barrier, reaction energy (kcal/mol)
- 4-nitrophenyl  34  +15
- 2-thienyl  36  +27
- 4-chlorophenyl  42  +37
- carbamoyl  42  +39
- trimethylsilyl  52  +51